Computed reactions, easiest found (gas phase, no zero-point energy; reactants and products apart; ±0.5 kcal/mol)

reaction, barrier, reaction energy (kcal/mol)
COC(C)Br.S>>Br.COC(C)S,34.6,+2.2